Isomers by computed energy, kcal/mol (gas phase, no zero-point energy; best shapes found; machine-learned potential)

| isomer | energy |
|---|---|
| C=C(F)/C=C\CON | 0.0 |
| NOC/C=C\C=C\F | 1.7 ± 0.6 |
| NO/C=C/C/C=C/F | 2.3 ± 0.6 |
| NO/C=C/[C@H]1C[C@@H]1F | 9.0 ± 0.6 |

| isomer | energy |
|---|---|
| C=C(C)C(=S)Br | 0.0 |
| C=C=C(Br)SC | 22.7 ± 0.4 |
| C=C(Br)[C]SC | 44.5 ± 0.5 |

| isomer | energy |
|---|---|
| COC(=N)/C(C)=N\O | 0.0 |
| COC1(N)ON=C1C | 14.0 ± 0.6 |
| CO/C(N)=C(\C)N=O | 14.2 ± 0.6 |
| C[OH+]C(=N)/C(C)=N/[O-] | 67.3 ± 0.6 |

| isomer | energy |
|---|---|
| Cc1c(Cl)[nH]cnc1=O | 0.0 |
| C=C1C(O)=NCN=C1Cl | 16.0 ± 0.6 |
| C=N/C(Cl)=C(/C)N=C=O | 22.0 ± 0.6 |
| CC12C(=O)N1CN=C2Cl | 43.0 ± 0.6 |

| isomer | energy |
|---|---|
| C[C@H]1SCC(=S)[C@@]12CCC2=O | 0.0 |
| C=C(S)C1(C(C)=S)CCC1=O | 16.6 ± 0.8 |
| C[C@]1(S)CC(=S)[C@@]12CCC2=O | 17.5 ± 0.8 |
| C=C(S)C1(C(C)=S)CC=C1O | 31.7 ± 0.8 |

| isomer | energy |
|---|---|
| C=C/C(Br)=C(NC)\C(N)=N/N | 0.0 |
| CN[C@]12C(N)=NNC[C@H]1[C@@H]2Br | 0.3 ± 0.8 |
| C=CC(Br)/C(NC)=C(/N)N=N | 11.2 ± 0.8 |
| CN[C@]1(C(=N)N=N)[C@@H](C)[C@@H]1Br | 22.7 ± 0.8 |
| C=CC(Br)/C(NC)=C(/[NH-])N=[NH2+] | 28.4 ± 2.2 |